Ring closure (ring of 4), calculated reaction energy and barrier (gas phase, no zero-point energy)

(reaction energy, barrier; kcal/mol)
C=C=C(CCl)C(=C=O)OC=C → C=COC1=C(CCl)C(=C)C1=O: -25.1 ± 0.8, 17.5 ± 0.8
C=CC(=C=O)NCO → O=C1CC=C1NCO: -10.1 ± 0.6, 22.9 ± 0.6
CC(=C=CO)N=C=O → CC1=NC(=O)/C1=C\O: -3.3 ± 0.6, 31.1 ± 0.6
C=C(O)/C(=C/S)C(C)C → CC(C)C1=C(O)CC1S: 5.4 ± 0.6, 36.9 ± 0.6
C=CC(=C=CO)CC → CCC1=CC/C1=C/O: -5.1 ± 0.3, 38.6 ± 0.3
C=C/C(=C/C)C(=C)OCC → C=C(OCC)C1=CCC1C: 5.5 ± 0.4, 45.7 ± 0.4